[1,3] hydrogen shift, calculated (gas phase, no zero-point energy; closed-shell steps only; from a machine-learned potential, ±2 kJ/mol)

reaction energy in kJ/mol
O[SiH]1CCCC1=C=S | O[Si]1=C(C=S)CCC1 | 64
CC(=O)OC(C)CCCO | C=C(O)OC(C)CCCO | 120
CC(=O)OC(C)C[SiH3] | C=C(O)OC(C)C[SiH3] | 112
CC(=N)CN(C)C1(C)CC1 | C/C(N)=C\N(C)C1(C)CC1 | 21
CC(=O)CC(=O)OC(C)C | CC(=O)/C=C(\O)OC(C)C | 80
CC(=O)OC(C)C[N+](=O)[O-] | CC(=O)OC(C)/C=[N+](\[O-])O | 58